Calculated start, saddle point and product (gas phase, electronic energies; ±0.8 kcal/mol)

C=C=C=C(Br)C(O)(Cl)OCC → C=C=C=C(Br)C(=O)OCC.Cl (loss of hydrogen chloride)

19
reactant, positions in Å
C -2.49 3.37 -0.05
C -1.67 2.49 -0.60
C -0.87 1.66 -1.11
C -0.03 0.80 -1.65
Br 0.47 0.96 -3.46
C 0.60 -0.36 -0.90
O 0.56 -1.54 -1.59
Cl 2.40 0.13 -0.72
O -0.00 -0.47 0.30
C 0.15 -1.69 1.05
C 1.44 -1.74 1.85
H -2.90 4.18 -0.62
H -2.77 3.28 0.99
H 0.95 -1.40 -2.46
H 0.06 -2.54 0.38
H -0.70 -1.67 1.72
H 2.31 -1.85 1.21
H 1.39 -2.60 2.51
H 1.56 -0.84 2.45

19
transition state, 13.6 kcal/mol above the reactant
C -2.12 3.62 0.09
C -1.46 2.63 -0.49
C -0.83 1.69 -1.04
C -0.16 0.71 -1.64
Br 0.27 0.82 -3.46
C 0.17 -0.53 -0.93
O 0.67 -1.57 -1.52
Cl 2.68 0.20 -0.94
O -0.36 -0.66 0.22
C -0.09 -1.88 1.00
C 1.25 -1.79 1.66
H -2.40 4.50 -0.48
H -2.40 3.56 1.13
H 1.56 -1.22 -1.85
H -0.17 -2.72 0.32
H -0.91 -1.89 1.71
H 2.05 -1.72 0.93
H 1.39 -2.68 2.27
H 1.31 -0.92 2.31

19
product, -15.4 kcal/mol relative to the reactant
C -2.77 3.34 -0.12
C -1.88 2.48 -0.59
C -1.04 1.65 -1.02
C -0.14 0.80 -1.48
Br 0.71 1.08 -3.13
C 0.28 -0.42 -0.74
O 1.15 -1.18 -1.11
Cl 3.73 -1.44 -3.01
O -0.43 -0.58 0.37
C -0.07 -1.73 1.18
C 1.13 -1.42 2.05
H -3.03 4.23 -0.69
H -3.25 3.18 0.83
H 2.64 -1.28 -2.35
H 0.12 -2.57 0.52
H -0.96 -1.92 1.77
H 2.00 -1.22 1.44
H 1.34 -2.28 2.69
H 0.93 -0.56 2.68

Bond lengths, start to saddle to product (Å; atoms in order): C6–Cl8 1.87, 2.61, 4.25; O7–H14 0.96, 1.01, 1.94; Cl8–H14 2.73, 2.02, 1.29